Computed reactant, transition state and product (gas phase, electronic energies; machine-learned potential, ±1.3 kcal/mol)

COC[C@@]1(F)C[C@H]1C → CC/C=C(/F)COC

19
reactant, positions in Å
C 1.3 -1.3 -1.8
O 0.9 -1.4 -0.5
C -0.4 -1.2 -0.2
C -0.8 0.3 -0.3
F -1.0 0.7 -1.6
C -1.7 0.9 0.7
C -0.2 1.3 0.6
C 0.8 1.0 1.7
H 1.2 -0.2 -2.1
H 0.6 -1.8 -2.5
H 2.3 -1.6 -1.9
H -0.6 -1.5 0.8
H -1.1 -1.7 -0.9
H -1.9 0.4 1.6
H -2.4 1.6 0.3
H -0.0 2.3 0.1
H 0.8 1.8 2.4
H 1.8 0.9 1.3
H 0.6 0.0 2.1

19
transition state, 69 kcal/mol above the reactant
C 0.6 -0.1 -2.7
O 1.0 -0.8 -1.5
C -0.2 -1.4 -0.9
C -1.1 -0.5 -0.3
F -2.2 -0.1 -1.1
C -0.8 0.5 0.7
C 0.5 0.5 1.5
C 0.5 0.9 2.9
H -0.1 0.7 -2.5
H 0.1 -0.8 -3.4
H 1.5 0.3 -3.2
H 0.3 -2.0 -0.1
H -0.7 -2.1 -1.6
H -1.7 1.0 1.2
H -0.2 1.3 0.3
H 1.3 0.1 1.0
H -0.2 1.7 3.0
H 1.5 1.3 3.1
H 0.3 0.1 3.6

19
product, -6 kcal/mol relative to the reactant
C 0.3 -0.4 -3.0
O 0.9 -0.8 -1.8
C -0.0 -1.3 -0.8
C -1.0 -0.2 -0.3
F -2.2 -0.3 -0.9
C -0.7 0.7 0.6
C 0.6 0.9 1.4
C 0.4 0.7 2.9
H -0.4 0.4 -2.8
H -0.3 -1.2 -3.4
H 1.1 -0.1 -3.6
H 0.6 -1.6 0.0
H -0.6 -2.1 -1.2
H -1.6 1.4 0.9
H 0.9 1.9 1.1
H 1.3 0.2 1.0
H -0.4 1.4 3.2
H 1.3 0.9 3.4
H 0.0 -0.3 3.1

Changing bonds at start, saddle and product (Å; atoms numbered as listed): C4-C7 1.49, 2.56, 2.50; C6-H15 1.08, 1.17, 2.12; C7-H15 2.24, 1.60, 1.09